Loss of hydrogen cyanide, calculated barrier and reaction energy (gas phase, no zero-point energy; products apart; closed-shell steps only; from a machine-learned potential, ±0.6 kcal/mol)

barrier, reaction energy in kcal/mol
- C1=NOC[SiH2]1 → C#N.C1O[SiH2]1: 48, -14
- CCC(Cl)OC=N → C#N.CCC(O)Cl: 67, +10
- C[C@@H]1[C@@H]([SiH3])[C@@H]1NC(=O)C#N → C#N.C[C@@H]1[C@@H]([SiH3])[C@@H]1N=C=O: 62, +15
- C=N[C@@H]1C=NO[C@H]1C → C#N.CC1C=CNO1: 53, +17
- C#CS/C(=C\SN=C)CO → C#CSC(C=S)CO.C#N: 39, -1